Calculated relative energies of isomers, kcal/mol (gas phase, electronic energies; best shapes found; from a machine-learned potential, ±0.5 kcal/mol)

F[C@H]1CCN[C@H]1F < FC(F)C1CCN1 < FC(F)C1[CH-]C[NH2+]1
0, 19, 85

---

C=C1N[C@H](C)N([SiH3])[C@]1(O)F < C=C/N=C(\C)C(O)(F)N[SiH3] < C=C(/N=C\C)C(O)(F)N[SiH3]
0, 6, 8

---

C=C1C(=C)C(=O)C1=O < O=C1C(=O)C2=C1CC2 < O=C1C2=CCC2=C1O < O=C1[C@]2(O)C3=CC[C@]132
0, 24, 51, 78

---

CC(C)C(=O)C(=O)C1CCO1 < CC(C)=C(O)C(=O)C1CCO1 < C=C(C)/C(O)=C(\O)C1CCO1
0, 3, 14

---

CN[C@]1(C)CC=N[C@@H]1F < C/N=C(\C)CC/N=C/F < CN[C@]1(C)C[C@@H]1/N=C\F
0, 9, 21

---

C/C(F)=C\Br < C/C(Br)=C\F < F[C@H]1C[C@@H]1Br
0, 2, 12